[3,3] sigmatropic shift, calculated (gas phase, electronic energies)

(barrier, reaction energy; kcal/mol)
- C=NC1(OC(N)=O)C=CCC1 → NC(=O)OC/N=C1/C=CCC1: 31.1 ± 0.8, -7.1 ± 0.8
- C1=C([C@H]2CO2)[C@H]1Cc1ccccc1 → C=C1C=CC=C[C@@H]1C1([C@H]2CO2)C=C1: 52.5 ± 0.6, 32.3 ± 0.5
- O=C(O)C1=CC1Cc1ccccc1 → C=C1C=CC=C[C@H]1[C@@H]1C=C1C(=O)O: 48.3 ± 0.6, 31.1 ± 0.5
- CC(=O)OC1C=C1F → CC(=O)OC1(F)C=C1: 23.1 ± 0.6, -9.9 ± 0.6
- C#CC1=CC1CC(C)=O → C#CC1=CC1OC(=C)C: 45.1 ± 0.4, 15.8 ± 0.4
- C=C=C(NC=O)SC=C → O=CNC#CCCC=S: 26.7 ± 0.6, 0.0 ± 0.6
- CC1=CC1Oc1ccccc1 → CC1=C[C@H]1[C@@H]1C=CC=CC1=O: 38.0 ± 0.4, 12.8 ± 0.4
- CC(=O)CC1C=C1C(C)(C)C → C=C(C)OC1C=C1C(C)(C)C: 44.8 ± 0.5, 14.9 ± 0.4
- CC(=O)NC1C=C1C(C)=O → CC(=N)OC1C=C1C(C)=O: 30.4 ± 0.7, 15.0 ± 0.7
- C1=CC1Cc1ccccc1 → C=C1C=CC=CC1C1C=C1: 50.5 ± 0.5, 30.3 ± 0.4
- CC(=O)NC1C=C1C(C)=O → CC(=N)OC1(C(C)=O)C=C1: 39.3 ± 0.7, 13.9 ± 0.7
- N#CSCC1=C=CCC=N1 → C=C1N=CCC=C1N=C=S: 12.4 ± 0.7, -54.8 ± 0.7